Computed reactant, transition state and product (gas phase, no zero-point energy; ±3 kJ/mol)

C=C(C)n1[nH]o[nH]oc1=O → C=C(C)N=N.N=O.O=C=O

17
reactant, positions in Å
C -1.82 -0.83 -1.07
C -0.69 -0.84 -0.36
C 0.16 -2.06 -0.16
N -0.18 0.33 0.28
N 0.87 0.19 1.19
O 2.04 0.72 0.65
N 1.72 2.03 -0.01
O 0.46 2.47 0.49
C -0.52 1.62 -0.03
O -1.49 2.03 -0.58
H -2.42 0.06 -1.19
H -2.12 -1.74 -1.55
H 0.18 -2.37 0.88
H -0.24 -2.87 -0.77
H 1.19 -1.87 -0.46
H 0.64 0.78 1.98
H 2.34 2.66 0.51

17
transition state, 21 kJ/mol above the reactant
C -1.54 -0.60 -1.32
C -0.59 -0.76 -0.40
C 0.30 -1.95 -0.30
N -0.35 0.25 0.59
N 0.53 -0.01 1.53
O 2.00 0.92 1.10
N 1.57 1.44 -0.03
O 0.36 2.42 0.36
C -0.71 1.63 0.34
O -1.83 2.00 0.18
H -2.19 0.26 -1.35
H -1.68 -1.37 -2.06
H 0.16 -2.47 0.65
H 0.07 -2.63 -1.11
H 1.35 -1.66 -0.35
H 0.41 0.68 2.27
H 2.25 2.16 -0.27

17
product, -198 kJ/mol relative to the reactant
C -1.32 -0.64 -1.20
C -0.46 -0.85 -0.20
C 0.26 -2.12 0.08
N -0.27 0.28 0.65
N 0.50 0.06 1.62
O 3.39 0.83 -0.61
N 2.38 0.47 -1.16
O -0.83 3.02 1.69
C -1.52 2.83 0.77
O -2.22 2.67 -0.13
H -1.79 0.33 -1.32
H -1.56 -1.43 -1.90
H -0.01 -2.51 1.06
H 0.01 -2.86 -0.68
H 1.33 -1.95 0.08
H 0.55 0.94 2.14
H 1.67 1.24 -1.08

Bond lengths, start to saddle to product (Å; atoms in order): N4–C9 1.37, 1.45, 2.84; N5–O6 1.40, 1.80, 3.74; N7–O8 1.43, 1.60, 4.99